[R]CC(=O)S ([1,3] hydrogen shift): computed barriers against R (gas phase, electronic energies; lowest routes found; machine-learned potential, ±2 kJ/mol)

R = acetamido: CC(=O)NCC(=O)S → CC(=O)NCC(O)=S

| R | barrier relative to R = H (kJ/mol) | reaction energy (kJ/mol) |
|---|---|---|
| methylsulfinyl | -15 | +3 |
| trimethylsilyl | -4 | +8 |
| isopropyl | -2 | +9 |
| dimethylphosphino | -1 | +6 |
| ethyl | -1 | +10 |
| H | 0 | +8 |
| cyclobutyl | 0 | +8 |
| vinyl | 0 | +9 |
| methoxymethyl | +1 | +10 |
| oxiranyl | +1 | +10 |
| allyl | +1 | +10 |
| 4-methoxyphenyl | +1 | +9 |
| phenyl | +1 | +9 |
| dihydroxyboryl | +1 | +12 |
| fluoromethyl | +1 | +9 |
| amino | +1 | +9 |
| 2-hydroxyethyl | +2 | +12 |
| propargyl | +2 | +11 |
| chloromethyl | +2 | +9 |
| isopropenyl | +2 | +10 |
| acetoxy | +2 | +10 |
| 4-chlorophenyl | +2 | +8 |
| aminomethyl | +2 | +14 |
| methyl | +2 | +10 |
| 4-(trifluoromethyl)phenyl | +2 | +8 |
| benzyl | +2 | +10 |
| trifluoromethyl | +2 | +7 |
| difluoromethyl | +2 | +10 |
| formyl | +2 | +8 |
| 2-thienyl | +2 | +8 |
| mercapto | +2 | +7 |
| tert-butyl | +2 | +10 |
| 4-pyridyl | +2 | +8 |
| carboxymethyl | +3 | +9 |
| silyl | +3 | +4 |
| 2-furyl | +3 | +13 |
| bromo | +4 | +6 |
| carbamoyl | +4 | +11 |
| cyclopropyl | +4 | +7 |
| propynyl | +4 | +14 |
| methoxycarbonyl | +4 | +10 |
| 4-fluorophenyl | +4 | +8 |
| carboxy | +4 | +8 |
| acetamido | +4 | +7 |
| cyano | +5 | +10 |
| methylsulfonyl | +5 | +9 |
| acetyl | +5 | +10 |
| methoxy | +5 | +14 |
| hydroxy | +5 | +17 |
| 2-oxopropyl | +5 | +8 |
| chloro | +5 | +12 |
| fluoro | +5 | +14 |
| cyanomethyl | +6 | +10 |
| trifluoromethoxy | +6 | +13 |
| dimethylamino | +6 | +9 |
| ethynyl | +7 | +13 |
| phenoxy | +9 | +14 |
| methylthio | +9 | +10 |
| hydroxymethyl | +10 | +17 |
(R = H: 131 kJ/mol)